Calculated relative energies of isomers, kJ/mol (gas phase, no zero-point energy; best shapes found; machine-learned potential)

isomer,energy
CC#CCC(C)(C)O,0
C/C=C1/OCC1(C)C,1 ± 1
C/C(O)=C1/CC1(C)C,19 ± 1
CC#CC(C)(C)CO,19 ± 1

isomer,energy
CS(=O)C1COCB(O)O1,0
CS(=O)/C=C/OCB(O)O,9 ± 3
O=S1CC1COCB(O)O,29 ± 3
C[S+](O)[CH-]C1OC1B(O)O,125 ± 3
[CH2-][S+](O)/C=C/OCB(O)O,149 ± 3
C[S+](O)/[C-]=C/OCB(O)O,172 ± 3